Computed reactions and their energies (gas phase, no zero-point energy; products apart; closed-shell steps only; from a machine-learned potential, ±3 kJ/mol)

C[C:1]1(O)C=[C:2]1[C][NH2:3]>>C[CH:1](O)C=[C:2]=C=[NH:3]
broken C1–C2, N3–H4; formed C1–H4
energy change -155 kJ/mol


CC[O:1][C:2](CCO)(OC)[CH3:3]>>CC[OH:1].CO[C:2](CCO)=[CH2:3]
broken O1–C2, C3–H4; formed O1–H4
energy change 92 kJ/mol

CCOC(C)(OC)[CH2:1][CH2:2][OH:3]>>CCOC(C)(OC)[CH:1]=[CH2:2].[OH2:3]
broken C1–H4, C2–O3; formed O3–H4
energy change 59 kJ/mol

CCOC(C)(OC)[CH2:1][CH2:2][OH:3]>>CCOC(C)(OC)[CH3:1].[CH2:2]=[O:3]
broken C1–C2, O3–H4; formed C1–H4
energy change 85 kJ/mol

CCO[C:1](OC)([CH3:2])[CH2:3]CO>>CCO[C:1](OC)=[CH2:2].OC[CH3:3]
broken C1–C3, C2–H4; formed C3–H4
energy change 101 kJ/mol


C/[N:1]=N/[C:2](CO)(CO)[CH2:3][OH:4]>>C[NH:1]N=[C:2](CO)CO.[CH2:3]=[O:4]
broken C2–C3, O4–H5; formed N1–H5
energy change 90 kJ/mol

OCC(CO)(CO)/[N:2]=N/[CH3:1]>>OCC(CO)(CO)[NH:2]N=[CH2:1]
broken C1–H3; formed N2–H3
energy change 1 kJ/mol

C/N=[N:1]/[C:2](CO)(CO)C[OH:3]>>CN=[NH:1].OC[C:2]1(CO)C[O:3]1
broken N1–C2, O3–H4; formed N1–H4, C2–O3
energy change 143 kJ/mol

C/N=N/[C:1](CO)(CO)[CH2:2][OH:3]>>C/N=N/[CH:1](CO)CO.[CH2:2]=[O:3]
broken C1–C2, O3–H4; formed C1–H4
energy change 100 kJ/mol


CC[C@H]1[C@@](N)(F)[C@:2](CCl)([NH2:3])[S:1]1>>CC[C@@H]([C@@](N)(F)[C:2](CCl)=[NH:3])[SH:1]
broken S1–C2, N3–H4; formed S1–H4
energy change 31 kJ/mol

CC[C@@H]1S[C@](N)(CCl)[C@:1]1([NH2:2])[F:3]>>CC[C@@H]1S[C@](N)(CCl)[C:1]1=[NH:2].[FH:3]
broken C1–F3, N2–H4; formed F3–H4
energy change 69 kJ/mol

CC[C@@H:1]1[S:2][C@:3](N)(CCl)[C@:4]1(N)F>>CC/[CH:1]=[C:4](/N)F.N[C:3](CCl)=[S:2]
broken C1–S2, C3–C4
energy change 78 kJ/mol